Partners for C/C=C/Br: lowest calculated barriers found (electronic energies, gas phase; reactants and products apart; machine-learned potential)

| partner | products | barrier (kcal/mol) | reaction energy (kcal/mol) |
|---|---|---|---|
| cyclopentadiene | C[C@H]1[C@H](Br)[C@@H]2C=C[C@H]1C2 | 20.4 ± 0.6 | -29.8 ± 0.6 |
| phosphine | CC(P)CBr | 47.6 ± 2.0 | -26.7 ± 0.3 |
| methanol | COC(C)CBr | 50.8 ± 0.4 | -18.9 ± 0.4 |
| water | Br.C/C=C/O | 52.8 ± 0.4 | 4.2 ± 0.4 |
| silane | CCC([SiH3])Br | 53.4 ± 0.4 | -31.1 ± 0.3 |